Calculated reaction path (electronic energies, gas phase; machine-learned potential, ±2 kJ/mol)

C=COC(O)CCC → CC=O.CCCC=O (loss of acetaldehyde)

Start (Å)
C -0.069 -2.059 2.929
C 0.013 -1.849 1.620
O -0.270 -0.642 1.058
C -0.737 -0.706 -0.277
O -2.089 -1.064 -0.323
C -0.594 0.665 -0.884
C 0.856 1.097 -1.030
C 0.979 2.490 -1.630
H -0.408 -1.284 3.597
H 0.231 -3.013 3.333
H 0.348 -2.615 0.925
H -0.128 -1.446 -0.812
H -2.196 -1.929 0.081
H -1.089 0.651 -1.856
H -1.143 1.361 -0.247
H 1.384 0.378 -1.661
H 1.339 1.069 -0.052
H 0.499 2.540 -2.608
H 0.503 3.231 -0.989
H 2.023 2.775 -1.754

Saddle point (Å), 140 kJ/mol above the start
C -0.735 -2.028 2.323
C 0.464 -1.957 1.619
O 0.764 -0.966 0.883
C -0.580 -0.834 -0.463
O -1.626 -1.380 0.027
C -0.553 0.644 -0.689
C 0.801 1.181 -1.124
C 0.717 2.629 -1.586
H -1.184 -1.106 2.670
H -0.947 -2.924 2.888
H 1.084 -2.858 1.540
H 0.038 -1.435 -1.132
H -1.355 -1.935 1.073
H -1.297 0.832 -1.473
H -0.914 1.137 0.214
H 1.189 0.562 -1.937
H 1.503 1.085 -0.299
H 0.053 2.728 -2.445
H 0.332 3.269 -0.792
H 1.696 3.008 -1.874

Product (Å), -14 kJ/mol from the start
C -0.946 -1.161 2.806
C 0.327 -1.244 2.027
O 0.971 -0.284 1.672
C -0.663 -1.264 -1.296
O -1.069 -1.997 -0.423
C -0.589 0.228 -1.198
C 0.820 0.739 -1.495
C 0.881 2.258 -1.457
H -1.158 -0.134 3.088
H -0.876 -1.792 3.693
H 0.665 -2.262 1.775
H -0.298 -1.695 -2.247
H -1.749 -1.558 2.185
H -1.283 0.639 -1.938
H -0.918 0.537 -0.206
H 1.137 0.379 -2.476
H 1.508 0.325 -0.757
H 0.203 2.696 -2.189
H 0.597 2.627 -0.471
H 1.887 2.617 -1.671

Changing bonds at start, saddle and product (Å; atoms numbered as listed): O3-C4 1.42, 1.91, 3.53; O5-H13 0.96, 1.21, 2.73; C1-H13 3.56, 1.40, 1.09


CC1=C2C[C@H](S)[C@@H]2OCO1 → CC1OCOC=C1CC=S

Start (Å)
C 2.495 0.069 0.718
C 1.238 -0.454 0.126
C 0.355 0.158 -0.657
C -0.169 1.552 -0.916
C -1.599 0.938 -0.745
S -2.337 1.197 0.876
C -0.950 -0.467 -1.017
O -1.282 -1.651 -0.341
C -0.445 -1.891 0.764
O 0.937 -1.759 0.475
H 2.440 0.062 1.807
H 2.686 1.082 0.372
H 3.332 -0.566 0.427
H 0.101 2.336 -0.212
H -0.002 1.901 -1.935
H -2.355 1.250 -1.463
H -1.203 1.061 1.576
H -1.036 -0.681 -2.085
H -0.609 -2.922 1.054
H -0.690 -1.203 1.577

Saddle point (Å), 159 kJ/mol above the start
C 2.133 0.355 1.069
C 0.847 -0.193 0.517
C 0.417 0.100 -0.811
C -0.011 1.502 -1.151
C -1.391 1.011 -0.655
S -1.743 1.208 1.029
C -0.793 -0.599 -1.184
O -1.127 -1.788 -0.618
C -0.624 -1.988 0.705
O 0.699 -1.559 0.850
H 2.125 0.297 2.155
H 2.256 1.396 0.775
H 2.977 -0.220 0.694
H 0.442 2.292 -0.564
H 0.010 1.727 -2.214
H -2.234 1.166 -1.319
H -0.081 0.422 1.085
H -1.088 -0.591 -2.227
H -0.632 -3.060 0.863
H -1.276 -1.464 1.399

Product (Å), -45 kJ/mol from the start
C 1.600 0.549 1.240
C 0.419 -0.291 0.810
C -0.048 0.014 -0.592
C -0.291 1.443 -0.995
C -1.453 2.010 -0.233
S -1.367 3.173 0.884
C -0.221 -0.985 -1.466
O -0.088 -2.300 -1.154
C -0.073 -2.491 0.251
O 0.839 -1.656 0.877
H 1.955 0.201 2.208
H 1.310 1.595 1.331
H 2.409 0.462 0.514
H 0.588 2.061 -0.822
H -0.531 1.470 -2.061
H -2.414 1.550 -0.458
H -0.403 -0.144 1.522
H -0.473 -0.829 -2.506
H 0.234 -3.516 0.421
H -1.086 -2.305 0.627

Changing bonds at start, saddle and product (Å; atoms numbered as listed): C5-C7 1.57, 1.80, 3.47; S6-H17 1.34, 1.84, 3.51; C2-H17 3.22, 1.25, 1.10